Easiest reactions found, calculated (gas phase, electronic energies; reactants and products apart; closed-shell steps only; machine-learned potential)

Reactions of O=C1CCC[C@H]2C(=O)[C@H]12

| product | barrier (kJ/mol) | reaction energy (kJ/mol) |
|---|---|---|
| O=C1C=CCCC1.[C-]#[O+] | 85 ± 9 | -201 ± 2 |

Reactions of C/C(N)=C(/C)C(Cl)C(N)N

| product | barrier (kJ/mol) | reaction energy (kJ/mol) |
|---|---|---|
| C/C(=C/Cl)C(C)N.N=CN | 249 ± 3 | 82 ± 3 |
| C/C(=C\Cl)C(C)N.N=CN | 251 ± 3 | 76 ± 3 |
| C/C(N)=C(/C)C(Cl)C=N.N | 253 ± 3 | 65 ± 3 |
| C/C(N)=C(/C)CCl.N=CN | 311 ± 3 | 54 ± 3 |

Reactions of CC1CC(C)(C)C(F)=C=N1

| product | barrier (kJ/mol) | reaction energy (kJ/mol) |
|---|---|---|
| C=CC.CC(C)=C(F)C#N | 88 ± 3 | -85 ± 3 |
| CC1=N[C]C(F)C(C)(C)C1 | 191 ± 3 | 14 ± 3 |
| C/C=N/C#CF.C=C(C)C | 236 ± 3 | 148 ± 3 |

Reactions of C/C=N/C(=S)N=C=S

| product | barrier (kJ/mol) | reaction energy (kJ/mol) |
|---|---|---|
| CC(N=C=S)SC#N | 118 ± 2 | -24 ± 2 |
| CC#N.S=C=NC=S | 195 ± 2 | 28 ± 2 |

Reactions of CC=C=NOC(=O)C(C)=N

| product | barrier (kJ/mol) | reaction energy (kJ/mol) |
|---|---|---|
| CC(=N)C(=O)OC(C)C#N | 81 ± 3 | -252 ± 3 |

Reactions of C=CC(=N)C#N.NC(N)CS

| product | barrier (kJ/mol) | reaction energy (kJ/mol) |
|---|---|---|
| C/C=C(\N)C#N.N=C(N)CS | 141 ± 3 | -64 ± 3 |
| N#CC(=N)CCNC(N)CS | 172 ± 3 | -63 ± 3 |
| N#CC(=N)CCSCC(N)N | 199 ± 3 | -82 ± 3 |
| C=CC(=N)C(=N)SCC(N)N | 232 ± 3 | -46 ± 3 |